Calculated barriers (electronic energies, gas phase; relative to separate molecules; closed-shell steps only)

CB(O)CBr.CN1CCCO1
- CB(O)ON(C)CCCCBr: Ea = 78.2 ± 0.8 kcal/mol

---

C[C@@H]1C(=N)CCO[C@H]1CF
- C[C@@H]1C(N)=CCO[C@H]1CF: Ea = 69.9 ± 0.7 kcal/mol
- CC1=C(N)CCOC1CF: Ea = 72.3 ± 0.7 kcal/mol
- C/C(=C\CF)C(=N)CCO: Ea = 75.8 ± 0.7 kcal/mol
- C=CC(=N)[C@@H](C)[C@@H](O)CF: Ea = 77.8 ± 0.7 kcal/mol
- CCC(CF)OCCC#N: Ea = 99.6 ± 0.8 kcal/mol

---

SC1(/C=C/Cl)CCC1
- CCCC(=S)/C=C/Cl: Ea = 66.2 ± 0.6 kcal/mol

---

C[C@@]1(ON)CSB[C@](C)(N)O1
- CC(=N)BSCC(C)(O)ON: Ea = 49.4 ± 0.8 kcal/mol
- C.CC1(ON)CSBC(=N)O1: Ea = 68.2 ± 2.1 kcal/mol
- C=C1CSBC(C)(N)O1.NO: Ea = 72.0 ± 0.8 kcal/mol
- C/C(=C/SBC(C)(N)O)ON: Ea = 76.7 ± 0.8 kcal/mol